Isomers, calculated energies in kcal/mol (gas phase, electronic energies; best shapes found; machine-learned potential, ±0.5 kcal/mol)

| isomer | energy |
|---|---|
| CC1=NCCC1C | 0.0 |
| C[C@@H]1CC=N[C@H]1C | 2.9 |
| C[C@@H]1CCN2C[C@@H]12 | 26.5 |